[1,3] hydrogen shift, calculated barrier and reaction energy (gas phase, no zero-point energy; closed-shell steps only)

barrier, reaction energy in kcal/mol
CS(=O)(=O)[C@H]1C[C@@H]1/C=C/Cl>>C=S(=O)(O)C1CC1/C=C/Cl  65.5 ± 0.7  +47.0 ± 0.7
NC(=O)[C@H]1C[C@@H]1/C=C\Br>>N/C(O)=C1\CC1/C=C\Br  69.3 ± 0.6  +34.0 ± 0.6
N#C[C@]12OCB[C@H](O1)C(=O)O2>>N#CC12OCBC(=C(O)O1)O2  80.8 ± 0.8  +37.8 ± 0.8
NCCC(=[NH2+])O[B-](F)(F)F>>N=C(CCN)[OH+][B-](F)(F)F  57.5 ± 0.7  +22.2 ± 0.7
C=CC(=O)C(=N)O>>C=C=C(O)C(=N)O  77.3 ± 0.5  +24.0 ± 0.5
C=CNC(N)C(C)=S>>C=CNC(N)C(=C)S  62.7 ± 0.6  +3.9 ± 0.6
CO[C@H]1OC[C@H](N)S1>>CO[C@H]1O[CH-][C@H]([NH3+])S1  71.4 ± 0.6  +70.8 ± 0.6
CC1(C)CCC(=S)O1>>CC1(C)CC=C(S)O1  63.0 ± 0.6  +14.3 ± 0.6
NC1=C(Br)CCC=N1>>[NH-]C1=C(Br)CCC=[NH+]1  54.0 ± 0.6  +38.7 ± 0.6
C/N=N/C(C)(C=N)N=S>>C=NNC(C)(C=N)N=S  66.7 ± 2.1  -1.3 ± 2.1
CC(N)(N)C1(N)CC1>>CC(N)(N)C1([NH3+])[CH-]C1  70.0 ± 0.6  +67.2 ± 0.6
NC(=O)[C@H]1C[C@@H]1/C=C\Br>>N=C(O)[C@H]1C[C@@H]1/C=C\Br  46.6 ± 0.6  +12.6 ± 0.6
C=C(O)N1CCOCC1C>>C=C([O-])[NH+]1CCOCC1C  40.8 ± 0.7  +13.6 ± 0.7
CNC1=C(C)C(S)C1>>C/[NH+]=C1\C[C@H]([S-])[C@H]1C  42.5 ± 0.6  +30.4 ± 0.6
CCC(/C(C)=C/N)N(C)C>>CC[C@H]([C@@H](C)C=N)N(C)C  74.1 ± 0.7  +1.8 ± 0.7